Easiest reactions found, calculated (gas phase, electronic energies; relative to the pair in contact; products in contact; ±3 kJ/mol)

reaction, barrier, reaction energy (kJ/mol)
C=[NH2+].Nc1ccc(C=O)cc1 -> C=N.[NH2+]=C1C=CC(=CO)C=C1 | 2 | -1
C=[NH2+].Nc1ccc(C=O)cc1 -> NCOC=C1C=CC(=[NH2+])C=C1 | 46 | -7